Reactions found by calculation (electronic energies, gas phase; products apart; ±0.6 kcal/mol)

reactant: CCN=C=CC(=[O:1])[SH:2]
product: CCN=C=CC([OH:1])=[S:2]
bonds: broken S2-H3; formed O1-H3
reaction energy: 0.4 kcal/mol
barrier: 29.1 kcal/mol

reactant: CC[N:1]=C=[CH:2]C(=O)[SH:3]
product: CC[NH:1][C][CH:2]1C(=O)[S:3]1
bonds: broken S3-H4; formed N1-H4, C2-S3
reaction energy: 31.2 kcal/mol
barrier: 38.6 kcal/mol

reactant: O=C(S)[CH:4]=C=[N:3][CH2:2][CH3:1]
product: O=C(S)[CH2:4]C#[N:3].[CH2:1]=[CH2:2]
bonds: broken C1-H5, C2-N3; formed C4-H5
reaction energy: 5.3 kcal/mol
barrier: 41.6 kcal/mol

reactant: CCN=C=[CH:1][C:2](=O)[SH:3]
product: CCN=C=[C:1]=[C:2]=O.[SH2:3]
bonds: broken C1-H4, C2-S3; formed S3-H4
reaction energy: 25.9 kcal/mol
barrier: 58.1 kcal/mol

reactant: CCN=C=[CH:1]C(S)=[O:2]
product: CCN=C=[C:1]=C(S)[OH:2]
bonds: broken C1-H3; formed O2-H3
reaction energy: 29.9 kcal/mol
barrier: 60.9 kcal/mol